Computed reactions, easiest found (gas phase, no zero-point energy; reactants and products apart; machine-learned potential)

Reactions of CNC1=NC1.C[SiH2]C(C)P

| product | barrier (kcal/mol) | reaction energy (kcal/mol) |
|---|---|---|
| C=C(NC)NPC(C)[SiH2]C | 35 ± 1 | -47 ± 1 |
| CN[C]CN[Si@H](C)[C@H](C)P | 52 ± 1 | -26 ± 1 |
| C=C(P)[SiH2]C.CNC(C)=N | 54 ± 2 | -28 ± 1 |
| C=N[C@H](NC)P[C@@H](C)[SiH2]C | 58 ± 1 | -30 ± 1 |
| CN.C[SiH2]C(C)PC1=NC1 | 59 ± 1 | +1 ± 1 |